Hydrogen shift, calculated (electronic energies, gas phase; closed-shell steps only; from a machine-learned potential)

reaction energy, barrier in kcal/mol
- C[Si]1=[NH+][CH-]CN1 → C[SiH]1NC=CN1: -39.4 ± 0.4, 20.7 ± 0.5
- CC1N=C=N/C(=C(/Cl)Br)C1=S → CC1=C([S-])/C(=C(\Cl)Br)NC#[N+]1: 30.1 ± 0.8, 60.2 ± 0.8
- OB1CSCC1F → O[B-]1=C(F)C[SH+]C1: 58.9 ± 0.6, 62.5 ± 0.5
- C1=CC2(CCC=N2)OCN1 → C1=C[N-]C2(C1)CC=[NH+]CO2: 59.0 ± 2.1, 63.3 ± 0.8
- C1O[SiH2][Si@@H]2C[C@H]1CO2 → C1O[SiH-][Si@@H]2C[C@H]1C[OH+]2: 61.4 ± 0.6, 63.4 ± 0.6
- C[SiH2]C1=C(C)OCO1 → C[SiH2]C1=[O+][CH-]OC1C: 45.5 ± 0.6, 69.4 ± 0.6
- CC1CNCCC1(C)C → C[C-]1C[NH2+]CCC1(C)C: 71.7 ± 0.6, 75.4 ± 0.7
- O=C(/C=C/CO)c1cccs1 → [O-]/C(=C\C=C\O)C1=[S+]C=CC1: 41.3 ± 2.2, 77.3 ± 0.8
- O=C1CSCC2C=CN12 → [O-]C1=CSCC2C=C[NH+]12: 38.1 ± 0.6, 78.8 ± 0.6
- Nc1ccc(C(O)/C=C/C=O)cc1 → N=C1C=CC(C(O)/C=C/C=O)=CC1: 29.1 ± 0.9, 84.0 ± 0.9
- C=C1C(=S)NCC1C → C=C1C(=S)[NH2+]C[C-]1C: 69.1 ± 2.1, 84.9 ± 0.6
- FCN1CCOC1 → FC[NH+]1C[CH-]OC1: 79.5 ± 0.5, 88.0 ± 0.5